Calculated reactions, lowest barriers found (electronic energies, gas phase; products apart; from a machine-learned potential)

product, barrier, reaction energy (kJ/mol)

# CC(C=O)C1(C)SCS1
C[C-](C(C)C=O)[S+]1CS1	198 ± 9	135 ± 3  ([1,2] shift of a group)
C=S.CC(=S)C(C)C=O	212 ± 9	115 ± 3  (retro-[2+2] cycloaddition)
C/C=C\O.C=C1SCS1	248 ± 3	127 ± 3
C/C(=C\O)C1(C)SCS1	301 ± 3	24 ± 3  ([1,3] hydrogen shift)